Isomers by computed energy, kcal/mol (electronic energies, gas phase; best shapes found)

| isomer | energy |
|---|---|
| CC1=C(O)C(=[NH2+])[BH2-]CC1 | 0.0 |
| BC(=N)/C(O)=C(\C)CC | 17.0 ± 0.6 |
| B/C(N)=C(/O)C1(C)CC1 | 20.8 ± 0.6 |
| B=C(N)C(O)C1(C)CC1 | 59.7 ± 0.6 |

| isomer | energy |
|---|---|
| CCN(N)C/C(N)=N\N | 0.0 |
| CCN(N)CC(=N)NN | 0.4 ± 0.6 |
| CCN(N)/C=C(/N)[N-][NH3+] | 34.7 ± 0.6 |

| isomer | energy |
|---|---|
| CC1(C)OCCO1 | 0.0 |
| CCC1OCCO1 | 4.6 ± 0.3 |
| C=C(C)OCCO | 13.0 ± 0.3 |

| isomer | energy |
|---|---|
| CC1(Br)NSCSC1=S | 0.0 |
| C/C(Br)=C1\SCSNS1 | 8.4 ± 0.6 |
| C[C@H](Br)[C@]12SCSN1S2 | 11.5 ± 0.6 |
| [CH2-][S+]1NSC(=S)C1(C)Br | 45.7 ± 0.7 |
| C/C(Br)=C(/[S-])SC[S+]=N | 48.7 ± 2.1 |

| isomer | energy |
|---|---|
| CCC1(N)CPCO1 | 0.0 |
| CCC(=N)OCPC | 4.5 ± 0.6 |
| CCC(=N)CPCO | 7.9 ± 0.6 |
| C=PCC(N)(O)CC | 9.5 ± 0.6 |
| CC/C(N)=C/PCO | 9.9 ± 0.6 |

| isomer | energy |
|---|---|
| CC1=C2C(=O)CCC2COC1 | 0.0 |
| CC1=C2C(=O)[C@H](C)[C@@H]2COC1 | 24.3 ± 0.5 |
| CCC1COCC2=C1C(=O)C2 | 25.9 ± 0.5 |
| C=C1COCC(CC)C1=C=O | 26.3 ± 0.5 |
| CCC1=C2C(=O)C2(C)COC1 | 57.5 ± 0.5 |

| isomer | energy |
|---|---|
| O=C(CCS)NCCl | 0.0 |
| O/C(CCS)=N\CCl | 14.4 ± 0.6 |
| O/C(=C/CS)NCCl | 23.1 ± 0.6 |

| isomer | energy |
|---|---|
| CO[C@H]1OCC=N[C@@]1(N)Cl | 0.0 |
| COC1=C(N)NC(Cl)CO1 | 2.9 ± 0.7 |
| COC(OCC=N)C(=N)Cl | 14.7 ± 0.7 |

| isomer | energy |
|---|---|
| CC/C=C1/NCC1=S | 0.0 |
| CCC1CNC1=C=S | 12.0 ± 0.6 |
| C/C=C/CNC#CS | 19.1 ± 0.6 |

| isomer | energy |
|---|---|
| C=C/C(=N\NC)C(C)(N)CC | 0.0 |
| CC[C@H]1NN=C1[C@@](C)(N)CC | 0.1 ± 0.8 |
| CC/C=C(\N=N)C(C)(N)CC | 1.1 ± 0.8 |